Isomers, calculated energies in kcal/mol (electronic energies, gas phase; best shapes found; from a machine-learned potential, ±0.6 kcal/mol)

isomer,energy
O=C1CSCC(O)C(=O)O1,0.0
O=C1O[C@@]2(CO)O[C@@H]1CS2,7.8
O=C1COC(=O)C(O)CS1,7.8
O=C1OCC(=O)C(O)CS1,10.5
O=C1O[C@]2(CO2)SC[C@H]1O,30.7

---

isomer,energy
CC(N)(C#N)C(N)=O,0.0
CC(N)(C#N)C(=N)O,12.5
C[C@]1(C#N)N[C@]1(N)O,32.3
N#C[C@]1(N)C[C@]1(N)O,33.9

---

isomer,energy
C/C=C(\CC)N=C=NC,0.0
C=N/C=N/C(=C/C)CC,6.3
C/N=C\N=C1[C@H](C)[C@H]1C,24.0

---

isomer,energy
CC1(C)CCC(=O)C(C)(O)C1,0.0
CC1(C)CC=C(O)C(C)(O)C1,9.8
CC(=O)CC(C)(C)CCC=O,12.9
CCC(=O)C(C)(O)C=C(C)C,18.5

---

isomer,energy
CC(N)NC=O,0.0
CC(N)/N=C/O,12.1
C/C(N)=N\CO,13.8

---

isomer,energy
COC1=C(C)OC(C)CN1,0.0
C/C=C\NC(OC)C(C)=O,0.3
C=CCNC(OC)C(C)=O,6.2
C=CCN/C(OC)=C(/C)O,15.9
C=N/C(OC)=C(/C)OCC,21.0
C[OH+]C1=C(C)OC(C)C[N-]1,65.3

---

isomer,energy
CN1CCO[C@@]1(Br)[C@@](C)(F)S,0.0
C[C@](F)(S)[C@@]1(C)OCCN1Br,20.0
C=C(N(Br)CCO)C(C)(F)S,39.0

---

isomer,energy
CC[C@@H](C)C1=C(O)[C@@H](C)CC1,0.0
C=C(C(=O)CCC)C(C)CC,5.0
C=C([C@H](C)CC)[C@]1(O)C[C@@H]1C,27.6

---

isomer,energy
CS(=O)C(N)(C#N)CS,0.0
CS(=O)C1(N)CSC1=N,6.1
[CH2-][S+](O)C(N)(C#N)CS,30.2

---

isomer,energy
CC1(C=O)CSC(N)=N1,0.0
CC1(C=O)CSC(=N)N1,5.0
CC/C(C=O)=N\C(N)=S,10.5
CC(C=O)(CS)N=C=N,23.4
C[C@]12CSC(=N)N1[C@H]2O,27.4